Calculated reaction energies (electronic energies, gas phase; products apart; ±0.7 kcal/mol)

Reactant: C=C=C(O[SiH2]C)C(O)CO
Product: C=C/C(=C/O)O[SiH2]C.C=O
Reaction energy: 1.8 kcal/mol

Reactant: C=C=C(O[SiH2]C)C(O)CO
Product: CC#CO[SiH2]C.O=CCO
Reaction energy: 20.6 kcal/mol

Reactant: C=C=C(O[SiH2]C)C(O)CO
Product: C=C[C@]1(O[SiH2]C)OC[C@@H]1O
Reaction energy: -9.9 kcal/mol

Reactant: C=C=C(O[SiH2]C)C(O)CO
Product: C[SiH2]OC1=C(C)OCC1O
Reaction energy: -27.1 kcal/mol

Reactant: C=C=C(O[SiH2]C)C(O)CO
Product: C=C1OC[C@H](O)[C@@H]1O[SiH2]C
Reaction energy: -25.2 kcal/mol

Reactant: C=C=C(O[SiH2]C)C(O)CO
Product: C=C=C(/C=C/O)O[SiH2]C.O
Reaction energy: 8.4 kcal/mol

Reactant: C=C=C(O[SiH2]C)C(O)CO
Product: C=C=C(O[SiH2]C)C(=C)O.O
Reaction energy: 6.4 kcal/mol